Calculated start, saddle point and product (gas phase, electronic energies; machine-learned potential, ±0.7 kcal/mol)

C=N[C@@H](SC)[C@H](C)NCS → CS[C@@H]1NCSCN[C@H]1C

Start (Å)
C 1.0 2.3 0.1
N 0.1 1.6 0.4
C 0.4 0.2 0.6
S 0.2 -0.3 2.4
C 1.4 0.9 3.1
C -0.5 -0.7 -0.2
C -0.4 -2.2 0.1
N -0.3 -0.4 -1.6
C -1.4 -0.7 -2.5
S -2.7 0.5 -2.4
H 0.8 3.4 -0.1
H 2.0 2.0 -0.1
H 1.4 -0.0 0.3
H 1.2 1.9 2.9
H 1.5 0.7 4.1
H 2.4 0.7 2.7
H -1.6 -0.4 -0.0
H -0.7 -2.5 1.1
H -1.0 -2.8 -0.6
H 0.7 -2.5 -0.0
H 0.6 -0.9 -1.9
H -1.0 -0.7 -3.5
H -1.8 -1.7 -2.4
H -2.0 1.6 -2.5

Saddle point (Å), 27.3 kcal/mol above the start
C 0.6 2.0 -0.6
N -0.1 1.4 0.2
C 0.2 0.1 0.7
S -0.5 -0.3 2.3
C 0.5 0.9 3.3
C -0.3 -1.0 -0.4
C 0.3 -2.4 -0.1
N 0.1 -0.5 -1.7
C -1.0 -0.1 -2.6
S -1.8 1.4 -2.2
H 0.1 2.9 -1.1
H 1.6 1.7 -0.8
H 1.3 0.0 0.7
H 0.2 1.9 2.9
H 0.2 0.8 4.3
H 1.5 0.7 3.2
H -1.4 -1.0 -0.3
H -0.0 -2.7 0.9
H -0.1 -3.1 -0.8
H 1.4 -2.4 -0.1
H 0.7 -1.2 -2.1
H -0.5 -0.0 -3.6
H -1.7 -0.9 -2.6
H -1.2 1.5 0.1

Product (Å), -14.6 kcal/mol from the start
C -0.1 2.0 -0.9
N -0.3 1.4 0.4
C 0.2 0.1 0.6
S -0.3 -0.4 2.3
C 0.5 0.9 3.2
C -0.3 -1.0 -0.3
C 0.2 -2.4 0.1
N 0.3 -0.7 -1.7
C -0.6 -0.2 -2.6
S -1.2 1.5 -2.2
H -0.2 3.1 -0.9
H 1.0 1.8 -1.2
H 1.3 0.1 0.6
H 0.3 1.9 2.9
H 0.3 0.8 4.3
H 1.6 0.8 3.2
H -1.4 -1.0 -0.4
H -0.2 -2.7 1.0
H -0.0 -3.1 -0.7
H 1.3 -2.4 0.2
H 0.8 -1.5 -2.0
H -0.1 -0.1 -3.6
H -1.5 -0.8 -2.8
H -1.3 1.5 0.6

Changing bonds at start, saddle and product (Å; atoms numbered as listed): S10–H24 1.34, 2.39, 2.85; C1–S10 4.85, 2.92, 1.83; N2–H24 3.57, 1.03, 1.01


C[C@@H](N)[C@H]1C(=C=O)[C@@H]1C → CC(=[NH2+])[C@H]1/C(=C/[O-])[C@@H]1C ([1,4] hydrogen shift)

Start (Å)
C -1.1 1.8 -1.0
C 0.0 0.8 -0.9
N 1.3 1.6 -1.0
C 0.0 0.1 0.4
C -0.9 -1.0 0.6
C -2.0 -1.5 0.3
O -3.1 -2.0 0.0
C 0.6 -1.2 0.6
C 1.3 -1.6 1.8
H -1.0 2.6 -0.3
H -2.1 1.3 -1.0
H -1.1 2.3 -2.0
H -0.1 0.1 -1.7
H 1.3 2.1 -1.9
H 2.1 0.9 -1.0
H 0.1 0.8 1.3
H 1.0 -1.7 -0.3
H 0.9 -1.1 2.7
H 1.2 -2.7 2.0
H 2.4 -1.4 1.8

Saddle point (Å), 58.8 kcal/mol above the start
C -0.8 2.1 -0.9
C -0.1 0.8 -0.8
N 0.9 0.6 -1.6
C -0.0 0.2 0.6
C -0.8 -1.0 0.7
C -1.4 -1.3 -0.6
O -1.8 -2.1 -1.3
C 0.6 -1.1 0.9
C 1.2 -1.4 2.2
H -0.2 2.9 -0.5
H -1.8 2.1 -0.3
H -1.1 2.4 -1.9
H -1.3 -0.1 -1.2
H 0.8 1.0 -2.6
H 1.5 -0.2 -1.5
H -0.1 1.0 1.4
H 1.2 -1.5 0.1
H 0.6 -0.9 3.0
H 1.2 -2.4 2.4
H 2.3 -1.0 2.3

Product (Å), +27.3 kcal/mol from the start
C -0.0 2.4 -0.8
C -0.0 0.9 -0.7
N 0.2 0.3 -1.8
C -0.2 0.3 0.6
C -0.8 -1.1 0.6
C -1.5 -1.6 -0.6
O -1.2 -2.6 -1.2
C 0.6 -1.0 0.8
C 1.2 -1.1 2.2
H 0.6 2.8 -0.0
H -1.0 2.8 -0.6
H 0.3 2.8 -1.7
H -2.4 -1.0 -0.8
H 0.3 0.8 -2.7
H 0.1 -0.7 -1.8
H -0.3 1.0 1.4
H 1.3 -1.2 -0.0
H 0.4 -0.9 2.9
H 1.5 -2.2 2.4
H 2.1 -0.5 2.3

Changing bonds at start, saddle and product (Å; atoms numbered as listed): C2–H13 1.10, 1.56, 3.08; C6–H13 3.16, 1.29, 1.11